Calculated reactions, lowest barriers found (gas phase, electronic energies; products apart; closed-shell steps only; ±2 kJ/mol)

C=C1NCN=C1CN
* C=C1NCNC12CN2, barrier 273 kJ/mol, ΔE 98 kJ/mol
* Cc1[nH]cnc1CN, barrier 301 kJ/mol, ΔE -92 kJ/mol  ([1,5] hydrogen shift)
* CC1=NCN=C1CN, barrier 323 kJ/mol, ΔE -42 kJ/mol
* C=NC(=C)C(=N)CN, barrier 412 kJ/mol, ΔE 73 kJ/mol
* C=C1C=NCN1.C=N, barrier 470 kJ/mol, ΔE 113 kJ/mol